Lowest calculated barriers found (gas phase, electronic energies; reactants and products apart)

product, barrier, reaction energy (kcal/mol)

Reactions of C=COC.CC(=O)C/C=C/O
COC(C)O/C(C)=C\C=C\O	36 ± 1	-12 ± 1  (addition)
COCCO/C(C)=C\C=C\O	48 ± 1	-1 ± 1  (addition)

* * *

Reactions of C/C=N/C(C)(CO)OC=O
C/C(CO)=N\C(C)OC=O	31 ± 1	-4 ± 1  ([3,3] sigmatropic shift)
C=C(CO)/N=C/C.O=CO	40 ± 1	18 ± 1  (loss of formic acid)
CC/N=C(\C)CO.O=C=O	47 ± 1	-17 ± 1  (loss of carbon dioxide)
C=O.CC/N=C(/C)OC=O	53 ± 1	20 ± 1  (loss of formaldehyde)
C/C=N/C(C)(O)COC=O	57 ± 1	-4 ± 1
C/C=N/C(C)OC=O.C=O	98 ± 1	20 ± 1  (loss of formaldehyde)

* * *

Reactions of C1=CCC=C1.C=CO
O[C@@H]1C[C@H]2C=C[C@@H]1C2	24 ± 1	-26 ± 1  ([4+2] cycloaddition)
O=CCC1C=CCC1	27 ± 1	-28 ± 1  (addition)
O=CCC1CC=CC1	29 ± 1	-28 ± 1  (addition)
CC(O)C1C=CC=C1	30 ± 1	-23 ± 1  (addition)
OCCC1C=CC=C1	37 ± 1	-20 ± 1  (addition)

* * *

Reactions of C=P.O/C=C/c1cccs1
CPC(C=O)c1cccs1	11 ± 1	-34 ± 1  (addition)
O=CC(CP)c1cccs1	17 ± 1	-30 ± 1  (addition)
O/C=C/[C@@]12C=C[C@@H](CP1)S2	18 ± 1	-15 ± 1  ([4+2] cycloaddition)
CPO/C=C/c1cccs1	29 ± 1	-34 ± 1  (addition)
C=PC(CO)c1cccs1	36 ± 1	-21 ± 1  (addition)

* * *

Reactions of CN(C)/C=C/O.c1ccoc1
CN(C)[C@@H](C=O)[C@H]1CC=CO1	32 ± 1	-13 ± 1  (addition)
CN(C)[C@@H](C=O)[C@H]1C=COC1	32 ± 1	-12 ± 1  (addition)
CN(C)[C@@H](C=O)[C@@H]1C=COC1	33 ± 1	-12 ± 1  (addition)
CN(C)[C@@H](C=O)[C@@H]1CC=CO1	33 ± 1	-13 ± 1  (addition)
CN(C)/C(=C/O)C1C=CCO1	51 ± 1	-6 ± 1  (addition)
CN(C)[C@@H]1OC=C[C@@H]1/C=C/O	68 ± 1	-10 ± 1
CN(/C=C/O)CC1CC=CO1	102 ± 1	-7 ± 1  (addition)

* * *

Reactions of C=CO.O=[N+]([O-])O
CC=O.O=[N+]([O-])O	10 ± 1	-9 ± 1
CC(O)O[N+](=O)[O-]	18 ± 1	-24 ± 1  (addition)
OC1CON(O)O1	30 ± 1	-13 ± 1  ([3+2] cycloaddition)
O=CC[N+]([O-])(O)O	40 ± 1	1 ± 1  (addition)
O=[N+]([O-])CC(O)O	49 ± 1	-49 ± 1

* * *

Reactions of CO/C(Cl)=C(\C)SO
CC(C)(SO)C(=O)Cl	47 ± 2	-32 ± 1  ([1,3] shift of a group)
COC(O)(Cl)C(C)=S	51 ± 1	-23 ± 1  ([1,3] shift of a group)
COC(Cl)C(C)=S=O	73 ± 2	-8 ± 1  ([1,4] hydrogen shift)
CO/C(C)=C(\Cl)SO	89 ± 1	-1 ± 1

* * *

Reactions of C=CO.CS
CSC(C)O	40 ± 1	-24 ± 1  (addition)
CSCCO	54 ± 1	-21 ± 1  (addition)
C=CSC.O	59 ± 1	-9 ± 1
CC=O.[CH2-][SH2+]	65 ± 1	55 ± 1
C=COC.S	74 ± 1	6 ± 1
CC(O)CS	81 ± 1	-26 ± 1  (addition)